Computed reactant, transition state and product (electronic energies, gas phase; ±1.5 kJ/mol)

C/N=C\C#CSC → C=NC=C=CSC ([1,5] hydrogen shift)

Start (Å)
C -1.563 -1.638 -0.088
N -1.819 -1.166 -1.434
C -1.081 -0.233 -1.900
C -0.003 0.426 -1.222
C 0.899 1.024 -0.669
S 2.157 1.857 0.061
C 1.898 1.364 1.782
H -0.606 -1.307 0.323
H -2.366 -1.285 0.559
H -1.603 -2.725 -0.090
H -1.285 0.114 -2.908
H 0.928 1.707 2.126
H 1.982 0.286 1.879
H 2.685 1.847 2.355

Saddle point (Å), 181 kJ/mol above the start
C -1.400 -0.816 -0.051
N -1.587 -0.884 -1.378
C -0.946 -0.129 -2.240
C 0.135 0.665 -1.788
C 0.601 0.584 -0.580
S 1.517 1.576 0.477
C 1.548 0.534 1.948
H 0.078 -0.427 -0.035
H -1.653 0.118 0.451
H -1.578 -1.728 0.505
H -1.197 -0.248 -3.284
H 0.557 0.455 2.387
H 1.935 -0.453 1.708
H 2.214 1.023 2.654

Product (Å), 20 kJ/mol from the start
C -2.751 -0.454 -0.378
N -2.303 -0.834 -1.507
C -1.077 -0.271 -1.937
C -0.027 -0.128 -1.161
C 1.032 -0.056 -0.396
S 1.469 1.402 0.492
C 2.168 0.629 1.962
H 1.727 -0.885 -0.322
H -2.258 0.308 0.227
H -3.665 -0.904 -0.007
H -1.038 -0.015 -2.987
H 1.409 0.076 2.508
H 2.990 -0.030 1.693
H 2.548 1.432 2.588

Bond lengths, start to saddle to product (Å; atoms in order): C1–H8 1.09, 1.53, 4.50; C5–H8 2.95, 1.26, 1.09


CO.[Cl-] → CCl.[OH-] (substitution at carbon)

Start (Å)
C 0.451 -0.556 0.414
O -0.189 0.635 0.804
H 0.022 -1.413 0.944
H 1.519 -0.515 0.652
H 0.339 -0.720 -0.658
H -0.575 1.009 -0.019
Cl -1.175 1.359 -2.002

Saddle point (Å), 378 kJ/mol above the start
C 0.537 -0.446 -0.371
O -1.534 0.068 0.011
H 0.093 -0.297 -1.340
H 1.619 -0.411 -0.375
H 0.130 -1.275 0.186
H -1.399 0.872 0.522
Cl 0.950 1.431 0.820

Product (Å), 222 kJ/mol from the start
C 0.588 0.451 0.207
O -1.171 -1.174 -0.807
H -0.005 1.100 -0.417
H 0.924 -0.407 -0.354
H 0.037 0.138 1.078
H -2.020 -1.566 -1.032
Cl 2.043 1.399 0.778

Changing bonds at start, saddle and product (Å; atoms numbered as listed): C1–O2 1.41, 2.17, 2.60; C1–Cl7 3.48, 2.26, 1.83